Lowest calculated barriers found (electronic energies, gas phase; from a machine-learned potential, ±3 kJ/mol)

reaction, barrier, reaction energy (kJ/mol)
COC[Br+]C(C)[Si](C)(C)C >> COC[Br+][Si](C)(C)C(C)C  94  -103